Computed reactant, transition state and product (gas phase, electronic energies; from a machine-learned potential, ±0.09 eV)

BN(C)[SiH2]C(N)(F)OOC[SiH3] → BN(C)[SiH2]OC(=[NH2+])F.[O-]C[SiH3]

25
reactant, positions in Å
B 0.3 1.3 -2.8
N 0.2 -0.0 -2.3
C -0.9 -0.9 -2.7
Si 1.4 -0.6 -1.2
C 0.6 -1.1 0.5
N -0.1 -2.3 0.4
F 1.7 -1.2 1.4
O -0.2 -0.1 0.8
O -0.9 -0.4 2.1
C -1.3 0.8 2.7
Si 0.1 2.1 2.6
H 1.2 2.0 -2.5
H -0.6 1.7 -3.6
H -1.5 -1.2 -1.8
H -1.6 -0.4 -3.4
H -0.5 -1.8 -3.1
H 2.0 -1.9 -1.7
H 2.4 0.4 -1.0
H 0.6 -3.1 0.2
H -0.5 -2.5 1.3
H -2.2 1.2 2.2
H -1.5 0.5 3.7
H 1.4 1.5 3.0
H 0.2 2.8 1.3
H -0.3 3.1 3.6

25
transition state, 0.85 eV above the reactant
B -0.4 1.1 -2.0
N 0.1 -0.2 -2.1
C -0.8 -1.2 -2.8
Si 1.5 -0.6 -1.4
C 1.1 -1.3 0.5
N 0.0 -2.2 0.4
F 2.2 -1.9 1.1
O 0.8 -0.1 0.8
O -1.0 -0.2 2.3
C -1.3 1.1 2.4
Si 0.2 2.3 2.5
H 0.3 1.9 -1.5
H -1.5 1.4 -2.5
H -1.0 -2.0 -2.1
H -1.6 -0.8 -3.2
H -0.2 -1.7 -3.6
H 2.1 -1.9 -2.0
H 2.5 0.4 -1.3
H 0.3 -3.2 0.7
H -0.8 -1.9 1.0
H -2.1 1.5 1.6
H -1.8 1.3 3.4
H 1.2 1.7 3.4
H 0.7 2.6 1.1
H -0.4 3.6 3.0

25
product, -0.58 eV relative to the reactant
B 0.2 1.5 -2.3
N 0.5 0.2 -1.9
C -0.3 -0.9 -2.3
Si 2.0 -0.1 -1.0
C 1.4 -1.9 0.8
N 0.4 -2.1 1.7
F 2.5 -2.6 1.2
O 1.6 -0.6 0.5
O -1.8 -0.2 0.8
C -2.3 0.7 1.7
Si -0.8 1.9 1.9
H 0.9 2.4 -2.0
H -0.8 1.7 -2.9
H -0.7 -1.4 -1.4
H -1.1 -0.6 -2.9
H 0.3 -1.7 -2.7
H 2.7 -1.2 -1.7
H 2.7 1.2 -0.9
H 0.2 -3.1 1.9
H -0.5 -1.6 1.4
H -3.1 1.3 1.3
H -2.4 0.3 2.7
H 0.4 1.1 2.5
H -0.5 2.4 0.5
H -1.3 2.9 2.8

Bond lengths, start to saddle to product (Å; atoms in order): Si4–C5 1.92, 2.03, 2.62; O8–O9 1.48, 2.29, 3.47; Si4–O8 2.66, 2.35, 1.66